Hydrogen shift: 10 computed examples (electronic energies, gas phase; closed-shell steps only; machine-learned potential)

reaction energy in kJ/mol
CB1CCN=N/C1=C\Br → C[B-]1=CC[NH+]=N/C1=C\Br: +118 ± 9
C=C1CC(=O)NC1C → C=C1C=C([O-])[NH2+]C1C: +128 ± 2
C=CC1CCCNN1 → C=CC1CC[CH-]N[NH2+]1: +297 ± 2
F/C=C1/N=C(Cl)SN1 → F/C=C1\N=[S+]C(Cl)[N-]1: +142 ± 9
CCC1=C(C)C(=S)CCO1 → CCC1=[O+]CC=C([S-])C1C: +183 ± 3
CC1(O)COCCN1 → CC1(O)[CH-]OCC[NH2+]1: +286 ± 2
CC(ON)N1CCCC1 → CC(ON)[NH+]1C[CH-]CC1: +331 ± 3
ONC1=NOCC1 → ONC1=CC[OH+][N-]1: +247 ± 2
C=C1NCC(OC)=C2PN12 → C=C1[NH2+]CC(OC)=C2[P-]N12: +177 ± 3
C[C@H]1OC[C@H]1S → CC1[OH+]C[C-]1S: +321 ± 2